Calculated reactions, lowest barriers found (gas phase, electronic energies; products apart; closed-shell steps only; from a machine-learned potential)

From C=C1CCC(F)C1(O)O

| product | barrier (kcal/mol) | reaction energy (kcal/mol) | kind |
|---|---|---|---|
| C=C1CCC(F)C1=O.O | 44.4 ± 0.6 | 8.8 ± 0.6 | loss of water |
| C=C1CC=CC1(O)O.F | 58.8 ± 0.6 | 14.3 ± 0.6 | loss of hydrogen fluoride |
| C=C1CCC(O)C1=O.F | 60.8 ± 0.6 | 4.9 ± 0.6 | loss of hydrogen fluoride |
| C[C@@]12CC[C@@H](F)[C@]1(O)O2 | 60.9 ± 0.6 | 6.9 ± 0.6 |  |
| C[C@@]1(O)CC[C@@H](F)C1=O | 69.2 ± 0.7 | -5.1 ± 0.6 |  |

From CC#CC(N)C(=O)NCc1ccc(C#N)cc1

| product | barrier (kcal/mol) | reaction energy (kcal/mol) | kind |
|---|---|---|---|
| C/C=C1/NC1C(=O)NCc1ccc(C#N)cc1 | 89.3 ± 2.4 | 5.7 ± 1.2 |  |